Computed barriers and reaction energies (electronic energies, gas phase; reactants and products apart)

C1=C[O:4][NH:3][CH2:2][CH:1]=1>>C(C=[O:4])#[CH:1].[CH2:2]=[NH:3]
broken C1–C2, N3–O4
reaction energy -27.3 ± 0.4 kcal/mol; activation energy 14.2 ± 0.4 kcal/mol

* * *

C[C@H]1S[C@@H:2](C=[CH2:1])[N:3]1[OH:4]>>CC(S/[CH:2]=C\[CH3:1])[N:3]=[O:4]
broken C2–N3, O4–H5; formed C1–H5
reaction energy 4.2 ± 0.6 kcal/mol; activation energy 42.4 ± 0.6 kcal/mol

C=C[C@H:1]1[S:2][C@@H](C)[N:3]1[OH:4]>>C=C[C@@H:1]([N:3]1[C@H](C)[S:2]1)[OH:4]
broken C1–S2, N3–O4; formed C1–O4, S2–N3
reaction energy -19.4 ± 0.6 kcal/mol; activation energy 44.0 ± 0.6 kcal/mol

C=C[C@@H]1S[C@H:1](C)[N:2]1O>>C=CC(/[S+]=[CH:1]/C)[N-:2]O
broken C1–N2
reaction energy 52.7 ± 2.1 kcal/mol; activation energy 54.2 ± 2.1 kcal/mol

C=C[C@H:1]1S[C@@H](C)[N:2]1[OH:3]>>C=C[C:1]1=[N:2]C(C)S1.[OH2:3]
broken C1–H4, N2–O3; formed O3–H4
reaction energy -28.5 ± 0.6 kcal/mol; activation energy 63.7 ± 0.6 kcal/mol

C=C[C@H]1S[C@@H:1](C)[N:2]1[OH:3]>>C=CC1S[C:1](C)=[N:2]1.[OH2:3]
broken C1–H4, N2–O3; formed O3–H4
reaction energy -28.1 ± 0.6 kcal/mol; activation energy 64.2 ± 0.6 kcal/mol

* * *

N1=NC12[CH:1]=[CH:2]2.OC1C(=[S:4])[CH2:3]1>>O[C@H]1C([S:4][C@@H:1]2C3(N=N3)[CH2:2]2)=[CH:3]1
broken C3–H5; formed C1–S4, C2–H5
reaction energy -41.3 ± 0.7 kcal/mol; activation energy 21.4 ± 0.7 kcal/mol

C1=CC12[N:1]=[N:2]2.OC1C(=[S:4])[CH2:3]1>>OC1C([S:4][N:1]2C3(C=C3)[NH:2]2)=[CH:3]1
broken C3–H5; formed N1–S4, N2–H5
reaction energy -6.3 ± 0.7 kcal/mol; activation energy 28.8 ± 0.7 kcal/mol

N1=NC12[CH:1]=[CH:2]2.S=C1CC1[OH:3]>>S=C1C[C@H]1[O:3][C@H:1]1C2(N=N2)[CH2:2]1
broken O3–H4; formed C1–O3, C2–H4
reaction energy -39.1 ± 0.7 kcal/mol; activation energy 38.8 ± 0.8 kcal/mol

* * *

O=[C:3]1C(=[S:2])CC(=[O:1])[C:4]1=S>>O=[C:3]=C1CC(=[C:4]=S)[O:1][S:2]1
broken C3–C4; formed O1–S2
reaction energy 39.3 ± 2.1 kcal/mol; activation energy 49.9 ± 2.1 kcal/mol

O=C1C(=S)C(=[O:1])[CH2:2]C1=S>>O=c1c(=S)c([OH:1])[cH:2]c1=S
broken C2–H3; formed O1–H3
reaction energy -14.2 ± 2.1 kcal/mol; activation energy 65.0 ± 2.1 kcal/mol

* * *

CC(/C(N)=N\[CH3:1])=[O:2]>>C/C(=C(\N)N=[CH2:1])[OH:2]
broken C1–H3; formed O2–H3
reaction energy 10.0 ± 0.5 kcal/mol; activation energy 42.0 ± 0.5 kcal/mol

CC(=O)/C(=[N:1]\C)[NH2:2]>>CC(=O)C([NH:1]C)=[NH:2]
broken N2–H3; formed N1–H3
reaction energy -8.1 ± 0.5 kcal/mol; activation energy 46.1 ± 0.5 kcal/mol

C/N=C(/[NH2:1])[C:2](C)=[O:3]>>C/N=C1/[NH:1][C:2]1(C)[OH:3]
broken N1–H4; formed N1–C2, O3–H4
reaction energy 33.4 ± 0.5 kcal/mol; activation energy 54.3 ± 0.5 kcal/mol

C/N=C(/N)C([CH3:1])=[O:2]>>C/N=C(/N)C(=[CH2:1])[OH:2]
broken C1–H3; formed O2–H3
reaction energy 8.4 ± 0.5 kcal/mol; activation energy 68.2 ± 0.5 kcal/mol

* * *

C=NC[CH:1]1[CH2:2]CC=[C:3]=C(C)[O:4]1>>C=NC/[CH:1]=[CH:2]\C/C=[CH:3]/C(C)=[O:4]
broken C1–O4, C2–H5; formed C3–H5
reaction energy -25.6 ± 0.8 kcal/mol; activation energy 52.6 ± 0.8 kcal/mol

C=N[CH2:1][CH:2]1CCC=[C:3]=C(C)[O:4]1>>C=N/[CH:1]=[CH:2]/CC/C=[CH:3]/C(C)=[O:4]
broken C1–H5, C2–O4; formed C3–H5
reaction energy -30.8 ± 0.8 kcal/mol; activation energy 58.9 ± 0.8 kcal/mol

C=N[CH2:1]C1CC[CH:2]=[C:3]=C(C)O1>>C=N[C@@H:1]1[C@H]2CC[C@@H:2]1[CH:3]=C(C)O2
broken C1–H4; formed C1–C2, C3–H4
reaction energy -43.4 ± 0.8 kcal/mol; activation energy 60.1 ± 0.8 kcal/mol

* * *

CS[CH:4](O)C=[CH2:3].S=C1CC1[C:2]#[CH:1]>>CS/[C:4](O)=C/[CH2:3]/[CH:1]=[CH:2]/C1CC1=S
broken C4–H5; formed C1–C3, C2–H5
reaction energy -41.8 ± 0.8 kcal/mol; activation energy 34.4 ± 0.8 kcal/mol

C=CC(SC)[OH:3].S=C1CC1[C:2]#[CH:1]>>C=C[C@@H](SC)[O:3][C:2]([C@H]1CC1=S)=[CH2:1]
broken O3–H4; formed C1–H4, C2–O3
reaction energy -31.6 ± 0.8 kcal/mol; activation energy 49.4 ± 0.8 kcal/mol

* * *

C/C=C(\F)[C:2]#[N:1].O[P:3]1#[C:4][CH:5]=N1>>C/C=C(\F)[C:2]1=[N:1][C:4]12[P:3]1(O)=N[CH:5]12
formed N1–C4, C2–C4, P3–C5
reaction energy -38.9 ± 0.8 kcal/mol; activation energy 1.2 ± 0.8 kcal/mol